Lowest calculated barriers found (gas phase, electronic energies; closed-shell steps only; from a machine-learned potential, ±0.7 kcal/mol)

{
 "reactant": "C=CCC(=C)/C=C/CON",
 "reactions_kcal_mol": [
  {
   "product": "NOCC1C=C2CC(C2)C1",
   "barrier": 64,
   "reaction_energy": 34
  }
 ]
}